Computed reactions, easiest found (gas phase, electronic energies; products apart; closed-shell steps only; ±0.8 kcal/mol)

**CCCC1=C(N)C(CCl)CC1**
- C=C1CCC(CCC)=C1N.Cl: ΔE 13.7 kcal/mol; Ea = 56.7 kcal/mol
- CCC[C@H]1CC[C@@H](CCl)C1=N: ΔE -0.6 kcal/mol; Ea = 76.7 kcal/mol
- N[C@H]1[C@H](CCl)CCC12CCC2: ΔE 12.3 kcal/mol; Ea = 102.0 kcal/mol
- CCCC(=C=N)CCCCCl: ΔE 25.8 kcal/mol; Ea = 106.7 kcal/mol
- N[C@]12CCC[C@@H]1CC[C@H]2CCl: ΔE 0.5 kcal/mol; Ea = 107.4 kcal/mol